Computed reactions and their energies (electronic energies, gas phase; reactants and products apart; closed-shell steps only; ±0.6 kcal/mol)

CC[C@:1]1([F:2])[CH2:3][C@H:4]1[OH:5]>>CC[C:1](=[CH2:3])[CH:4]=[O:5].[FH:2]
broken C1–F2, C3–C4, O5–H6; formed F2–H6
energy change -10 kcal/mol

CC[C@]1(F)[CH2:1][C@H:2]1[OH:3]>>CCC(F)([CH3:1])[CH:2]=[O:3]
broken C1–C2, O3–H4; formed C1–H4
energy change -22 kcal/mol

C[CH2:1][C@:2]1([F:3])C[C@H]1O>>C/[CH:1]=[C:2]1/CC1O.[FH:3]
broken C1–H4, C2–F3; formed F3–H4
energy change 23 kcal/mol

CC[C@@:1]1([F:2])[C@H](O)[CH2:3]1>>CC[C:1]1=[CH:3]C1O.[FH:2]
broken C1–F2, C3–H4; formed F2–H4
energy change 30 kcal/mol

NC(=S)C=[CH2:1].NC(N)=C=C=[CH2:2]>>NC(=[NH2+])C#C[CH2:2][CH2:1]/C=C(/N)[S-]
formed C1–C2
energy change -14 kcal/mol

C=CC([NH2:1])=[S:2].NC(=C=C=[CH2:3])[NH2:4]>>C=CC(=[NH:1])[SH:2].NC(C#C[CH3:3])=[NH:4]
broken N1–H5, N4–H6; formed S2–H6, H5–C3
energy change -6 kcal/mol

NC(=S)[CH:2]=[CH2:1].N[C:4](N)=C=C=[CH2:3]>>NC(=S)[CH:2]1[CH2:1][C:4](N)(N)C#C[CH2:3]1
formed C1–C4, C2–C3
energy change -4 kcal/mol

C[C@]1(P)OC[C@@:1]([NH2:2])([Cl:3])O1>>CC1(P)OC[C:1](=[NH:2])O1.[ClH:3]
broken C1–Cl3, N2–H4; formed Cl3–H4
energy change 8 kcal/mol

C[C@]1(P)OC[C@:1](Cl)([NH2:2])[O:3]1>>CC(P)(OC[C:1](Cl)=[NH:2])[OH:3]
broken C1–O3, N2–H4; formed O3–H4
energy change 7 kcal/mol

C[C@@:1]1([PH2:2])O[C@](N)(Cl)C[O:3]1>>C[C:1](OC(N)(Cl)C[OH:3])=[PH:2]
broken C1–O3, P2–H4; formed O3–H4
energy change 14 kcal/mol

N[C@@]1(Cl)CO[C@@:2](P)([CH3:1])[O:3]1>>NC(Cl)(CO[C:2](P)=[CH2:1])[OH:3]
broken C1–H4, C2–O3; formed O3–H4
energy change 10 kcal/mol

COCO[CH2:1][CH:2](CF)[Cl:3]>>COCO/[CH:1]=[CH:2]/CF.[ClH:3]
broken C1–H4, C2–Cl3; formed Cl3–H4
energy change 19 kcal/mol

COCOC[CH:1]([Cl:2])[CH2:3]F>>COCOC/[CH:1]=[CH:3]/F.[ClH:2]
broken C1–Cl2, C3–H4; formed Cl2–H4
energy change 21 kcal/mol

CO[CH2:1][O:2][CH2:3]C(Cl)CF>>CO[CH3:1].FCC(Cl)[CH:3]=[O:2]
broken C1–O2, C3–H4; formed C1–H4
energy change 16 kcal/mol

FCC(Cl)C[O:4][CH2:3][O:2][CH3:1]>>FCC(Cl)C[O:4][CH3:1].[O:2]=[CH2:3]
broken C1–O2, C3–O4; formed C1–O4
energy change 18 kcal/mol

FCC(Cl)CO[CH2:3][O:2][CH3:1]>>FCC(Cl)CO[CH:3]=[O:2].[CH4:1]
broken C1–O2, C3–H4; formed C1–H4
energy change -14 kcal/mol

CC(C)CN1CCC([OH:1])=[C:2]1[F:3]>>CC(C)C[N+]1=[C:2]=C([O-:1])CC1.[FH:3]
broken O1–H4, C2–F3; formed F3–H4
energy change 24 kcal/mol

CC(C)C[N:1]1C(F)=[C:3](O)C[CH2:2]1>>CC(C)C/[N:1]=C(\F)[C:3]1(O)C[CH2:2]1
broken N1–C2; formed C2–C3
energy change 2 kcal/mol

CC(C)CN1CC[C:1]([OH:2])=[C:3]1F>>CC(C)CN1CC[C@H:1]2[O:2][C@@:3]12F
broken O2–H4; formed C1–H4, O2–C3
energy change 3 kcal/mol

N[SiH:1](F)[N:2]=C=[O:3]>>N[SiH:1](F)[O:3]C#[N:2]
broken Si1–N2; formed Si1–O3
energy change 22 kcal/mol

N[SiH:1](F)N=[C:2]=O>>N/[Si:1](F)=N/[CH:2]=O
broken Si1–H3; formed C2–H3
energy change 44 kcal/mol

O=[C:3]=N[SiH:2](F)[NH2:1]>>O=[C:3](/N=[SiH:2]/F)[NH2:1]
broken N1–Si2; formed N1–C3
energy change 62 kcal/mol

O=C=N[SiH:2](F)[NH2:1]>>O=C=N[Si:2](F)=[NH:1].[H:3][H:4]
broken N1–H3, Si2–H4; formed H3–H4
energy change 65 kcal/mol

N[SiH:1](F)N=C=[O:2]>>N/[Si:1](F)=N/[C][OH:2]
broken Si1–H3; formed O2–H3
energy change 82 kcal/mol

C[C@:1]12CC[C@H:2]1C=N2>>C[C:1]1=NC=[CH:2]CC1
broken C1–C2
energy change -34 kcal/mol

C[C@]12[CH2:1][CH2:2][C@H:3]1C=[N:4]2>>CC1([CH:1]=[CH2:2])[CH:3]=C[NH:4]1
broken C1–H5, C2–C3; formed N4–H5
energy change 5 kcal/mol

C[C@]12CC[C@H:1]1[CH:2]=N2>>CC1([N+]#[C-:2])CC[CH2:1]1
broken C1–C2, C2–H3; formed C1–H3
energy change -9 kcal/mol

CNO[C:3]#C[SH:4].OCC(S)[CH:2]=[CH2:1]>>CNO[C:3](=C=[S:4])[C@@H:2]([C@H](S)CO)[CH3:1]
broken S4–H5; formed C1–H5, C2–C3
energy change -44 kcal/mol

C=CC(S)CO.CNO[C:1]#C[SH:2]>>C=CC(S)CO.CNO[CH:1]=C=[S:2]
broken S2–H3; formed C1–H3
energy change -15 kcal/mol